Computed reactions, easiest found (gas phase, no zero-point energy; relative to separate molecules; products apart, ions in contact; closed-shell steps only; machine-learned potential)

{"reactant": "C/C=C/C(F)=C(C)C", "reactions_ev": [{"product": "C=C(C)/C(F)=C\\CC", "reaction_energy": 0.24, "barrier": 1.86, "error": 0.03, "type": "[1,5] hydrogen shift"}, {"product": "CC1C=C(F)C1(C)C", "reaction_energy": 0.49, "barrier": 1.98, "error": 0.03, "type": "ring closure (ring of 4)"}, {"product": "C/C=C/[C@@]1(F)C[C@H]1C", "reaction_energy": 0.59, "barrier": 3.32, "error": 0.02}, {"product": "CC=C=C=C(C)C.F", "reaction_energy": 1.51, "barrier": 3.52, "error": 0.02, "type": "loss of hydrogen fluoride"}, {"product": "C=C/C=C(\\F)C(C)C", "reaction_energy": 0.08, "barrier": 3.89, "error": 0.02, "type": "[1,5] hydrogen shift"}]}

* * *

{"reactant": "CCC1(O)CCCC1=C=O", "reactions_ev": [{"product": "CCC(=O)CCCC#CO", "reaction_energy": 1.42, "barrier": 2.0, "error": 0.02}, {"product": "CCC(=O)CCCC=C=O", "reaction_energy": 0.17, "barrier": 2.36, "error": 0.02}, {"product": "CC.O=C=C1CCCC1=O", "reaction_energy": 0.18, "barrier": 3.66, "error": 0.09, "type": "loss of ethane"}]}

* * *

{"reactant": "O=C1C=NCNO1", "reactions_ev": [{"product": "NC1N=CC(=O)O1", "reaction_energy": -2.05, "barrier": 2.55, "error": 0.02}, {"product": "N=C/N=C\\C(=O)O", "reaction_energy": -1.4, "barrier": 2.62, "error": 0.02}, {"product": "C=NC=C=O.N=O", "reaction_energy": 2.61, "barrier": 2.77, "error": 0.02, "type": "retro-[4+2] cycloaddition"}, {"product": "OC12C=NCN1O2", "reaction_energy": 0.62, "barrier": 3.03, "error": 0.02}, {"product": "OC1=C=NCNO1", "reaction_energy": 2.51, "barrier": 3.28, "error": 0.02, "type": "[1,3] hydrogen shift"}]}

* * *

{"reactant": "C[C@@]12C[C@@H](N)[C@@H]1C=N2", "reactions_ev": [{"product": "CC1=NC=CC(N)C1", "reaction_energy": -1.45, "barrier": 1.28, "error": 0.03, "type": "ring opening"}, {"product": "C#N.CC1=CC(N)C1", "reaction_energy": 0.14, "barrier": 2.2, "error": 0.09, "type": "retro-[2+2] cycloaddition"}, {"product": "C=CN.CC1=CC=N1", "reaction_energy": 2.16, "barrier": 2.6, "error": 0.03, "type": "retro-[2+2] cycloaddition"}, {"product": "CC1(C)N=CC1C=N", "reaction_energy": -0.44, "barrier": 3.9, "error": 0.02}]}

* * *

{"reactant": "NC12CCC=CC1=CCN2", "reactions_ev": [{"product": "C1=Cc2cc[nH]c2CC1.N", "reaction_energy": -0.23, "barrier": 2.35, "error": 0.03, "type": "loss of ammonia"}, {"product": "C1=CC2=CCN=C2CC1.N", "reaction_energy": 0.18, "barrier": 2.38, "error": 0.03, "type": "loss of ammonia"}, {"product": "N=C1CCC=C/C1=C/CN", "reaction_energy": 0.36, "barrier": 2.38, "error": 0.03}, {"product": "NC12CCC=C[C-]1C=C[NH2+]2", "reaction_energy": 1.85, "barrier": 3.11, "error": 0.03, "type": "[1,2] hydrogen shift"}, {"product": "C1=C[C@@]23CCN[C@]2(CC1)N3", "reaction_energy": 0.59, "barrier": 3.17, "error": 0.03}, {"product": "CC/C=C\\C1=CCN=C1N", "reaction_energy": 0.08, "barrier": 3.98, "error": 0.03}]}

* * *

{"reactant": "C=NPCC.O=C1N2CC12Br", "reactions_ev": [{"product": "CC/P=N/CC1(Br)CNC1=O", "reaction_energy": -2.86, "barrier": 0.46, "error": 0.03}, {"product": "O=C1NCC1Br.[C-]#[N+]PCC", "reaction_energy": -2.01, "barrier": 1.56, "error": 0.04}]}

* * *

{"reactant": "C=C(C)OC#CC(C)=O", "reactions_ev": [{"product": "C#CC.CC(=O)C=C=O", "reaction_energy": -0.22, "barrier": 1.69, "error": 0.02}, {"product": "C=C=C.CC(=O)C=C=O", "reaction_energy": -0.15, "barrier": 1.83, "error": 0.02}, {"product": "C#CC.CC(O)=C=C=O", "reaction_energy": 0.57, "barrier": 2.22, "error": 0.02}, {"product": "C=C(C)OC(=O)C#CC", "reaction_energy": -0.9, "barrier": 2.84, "error": 0.02, "type": "[1,3] shift of a group"}]}

* * *

{"reactant": "N[C@@]1(Cl)O[C@@H]1O", "reactions_ev": [{"product": "Cl.NC(=O)C=O", "reaction_energy": -0.96, "barrier": 0.43, "error": 0.02, "type": "loss of hydrogen chloride"}, {"product": "N=C(Cl)C(O)O", "reaction_energy": -0.67, "barrier": 1.11, "error": 0.02}]}

* * *

{"reactant": "C=CC#CSC(=O)F", "reactions_ev": [{"product": "O=C(F)CC=C=C=S", "reaction_energy": -0.21, "barrier": 2.74, "error": 0.02, "type": "[1,5] shift of a group"}, {"product": "C=CC#CSF.[C-]#[O+]", "reaction_energy": 1.25, "barrier": 3.4, "error": 0.02, "type": "loss of carbon monoxide"}]}

* * *

{"reactant": "CSC(F)(CP(N)CS)SN", "reactions_ev": [{"product": "C/[S+]=C(\\CP(N)CS)S[NH-].F", "reaction_energy": 1.02, "barrier": 1.77, "error": 0.03, "type": "loss of hydrogen fluoride"}, {"product": "CS/C(F)=C/P(N)CS.[NH3+][S-]", "reaction_energy": 1.76, "barrier": 1.92, "error": 0.03}, {"product": "C=C(F)SC.N[S-].[NH2+]=PCS", "reaction_energy": 2.61, "barrier": 2.94, "error": 0.09}, {"product": "CC(F)(CP(N)CS)SSN", "reaction_energy": -0.54, "barrier": 3.46, "error": 0.03}, {"product": "CF.NSC(=S)CP(N)CS", "reaction_energy": 0.5, "barrier": 3.67, "error": 0.04, "type": "loss of fluoromethane"}, {"product": "CSC(C)(F)SNP(N)CS", "reaction_energy": -0.4, "barrier": 3.68, "error": 0.03}, {"product": "CSC(C)(F)SN.N=PCS", "reaction_energy": 1.16, "barrier": 3.7, "error": 0.03}]}

* * *

{"reactant": "CO/C(CS)=C(/O)C=O", "reactions_ev": [{"product": "CO[C@@]1(CS)C(=O)[C@@H]1O", "reaction_energy": 1.51, "barrier": 1.76, "error": 0.03}, {"product": "C=C(OC)C(=O)C=O.S", "reaction_energy": 0.81, "barrier": 2.01, "error": 0.03, "type": "loss of hydrogen sulfide"}, {"product": "COC(C[S-])C(=[OH+])C=O", "reaction_energy": 1.79, "barrier": 2.23, "error": 0.09, "type": "[1,3] hydrogen shift"}, {"product": "COC1(CS)OC=C1O", "reaction_energy": 1.23, "barrier": 2.45, "error": 0.03, "type": "ring closure (ring of 4)"}, {"product": "CO/C=C(/O)C(=O)CS", "reaction_energy": -0.03, "barrier": 2.83, "error": 0.03, "type": "[1,5] shift of a group"}, {"product": "C=O.COC(=C=O)CS", "reaction_energy": 1.8, "barrier": 5.45, "error": 0.03, "type": "loss of formaldehyde"}]}

* * *

{"reactant": "CC(=N)N1NC1=O", "reactions_ev": [{"product": "C/C(N)=N/N=C=O", "reaction_energy": -1.49, "barrier": 0.49, "error": 0.02}, {"product": "CC#N.OC1=NN1", "reaction_energy": 1.05, "barrier": 1.7, "error": 0.02}, {"product": "CC(=N)NN=C=O", "reaction_energy": -0.91, "barrier": 1.73, "error": 0.02}]}